Calculated relative energies of isomers, kcal/mol (gas phase, electronic energies; best shapes found; ±0.6 kcal/mol)

| isomer | energy |
|---|---|
| C=C=C=NN=C=NC | 0.0 |
| C=C=C=N/N=C1/CN1 | 18.3 |
| C=C=C=NN1CC1=N | 19.6 |
| C=C=C=N/N=[C-]\[NH+]=C | 47.2 |